Isomers by computed energy, eV (gas phase, electronic energies; best shapes found; ±0.02 eV)

| isomer | energy |
|---|---|
| C=C=C(F)C(=N)N | 0.00 |
| N=C(N)C#CCF | 0.07 |
| N=C=C=C(N)CF | 0.36 |
| NC1=C=C(F)CN1 | 0.42 |
| NC(N)=C=C=CF | 0.75 |
| N=C1N/C1=C\CF | 1.06 |

| isomer | energy |
|---|---|
| BN/N=N/CC1CC1 | 0.00 |
| [BH3-]N(CCC=C)[N+]#N | 1.29 |
| [BH2-]=N/[NH+]=N/CC1CC1 | 1.39 |
| [BH3-]N=[N+]=NCC1CC1 | 2.07 |

| isomer | energy |
|---|---|
| CC(=O)/C(O/C=C\N)=C(\C)Br | 0.00 |
| C[C@@H]1O[C@](C)(Br)[C@]12O[C@@H]2C=N | 0.76 |
| CC1=C(O/C=C\N)C(C)(Br)O1 | 1.01 |

| isomer | energy |
|---|---|
| C[C@@H]1C[C@H](O)S[C@@H]1CO | 0.00 |
| C[C@@H]1C[C@@H](O)S[C@@H]1CO | 0.08 |
| CC1[C@@H](CO)S[C@@H]1CO | 0.60 |
| C[C@@H](/C=C/O)[C@H](S)CO | 0.81 |